Lowest calculated barriers found (electronic energies, gas phase; relative to separate molecules; ±0.8 kcal/mol)

reaction, barrier, reaction energy (kcal/mol)
N=N[SiH2]C=O.[C-]#[N+]CC=N>>N=C/C=N\[C]N(N)[SiH2]C=O,28.2,-19.7
N=N[SiH2]C=O.[C-]#[N+]CC=N>>N=C/C=N\[C]C(O)[SiH2]N=N,32.3,-3.2
C=C(O)C(N)Cl.NC1=CCC1F>>N[C@H]1[C@H](CC(=O)[C@H](N)Cl)C[C@@H]1F,29.1,-34.3
C=C(O)C(N)Cl.NC1=CCC1F>>C[C@](O)([C@H](N)Cl)[C@@H]1C[C@H](F)C1=N,38.3,-28.6